Calculated reactions, lowest barriers found (electronic energies, gas phase; products apart; closed-shell steps only; ±0.7 kcal/mol)

{
  "reactant": "C/N=C(/CN)CO",
  "reactions_kcal_mol": [
    {
      "product": "CN/C(=C/N)CO",
      "barrier": 63,
      "reaction_energy": 3,
      "type": "[1,3] hydrogen shift"
    },
    {
      "product": "C=N/C(=C\\O)CN.[H][H]",
      "barrier": 69,
      "reaction_energy": 27,
      "type": "loss of hydrogen"
    },
    {
      "product": "CNC1(CN)CO1",
      "barrier": 71,
      "reaction_energy": 12
    },
    {
      "product": "C=NC(=C)CN.O",
      "barrier": 73,
      "reaction_energy": 11,
      "type": "loss of water"
    },
    {
      "product": "C=NC(=C)CO.N",
      "barrier": 80,
      "reaction_energy": 15,
      "type": "loss of ammonia"
    },
    {
      "product": "C/N=C/CN.C=O",
      "barrier": 94,
      "reaction_energy": 19,
      "type": "loss of formaldehyde"
    }
  ]
}

* * *

{
  "reactant": "CNC(C)(S)/C(Br)=C\\NN",
  "reactions_kcal_mol": [
    {
      "product": "C/N=C(C)/C(Br)=C\\NN.S",
      "barrier": 32,
      "reaction_energy": 5,
      "type": "loss of hydrogen sulfide"
    },
    {
      "product": "C/N=C(C)\\C(Br)=C/NN.S",
      "barrier": 35,
      "reaction_energy": 10,
      "type": "loss of hydrogen sulfide"
    },
    {
      "product": "CNC(C)(S)/C(Br)=[C-]\\N[NH3+]",
      "barrier": 66,
      "reaction_energy": 65,
      "type": "[1,3] hydrogen shift"
    }
  ]
}

* * *

{
  "reactant": "C=N[Si@H]1C[C@H](C)OCC1=O",
  "reactions_kcal_mol": [
    {
      "product": "C=N[SiH](CC(C)=O)C(=C)O",
      "barrier": 63,
      "reaction_energy": -7
    },
    {
      "product": "C=N[SiH](/C=C/C)C(=O)CO",
      "barrier": 67,
      "reaction_energy": 7
    },
    {
      "product": "C=N[Si@H]1C[C@H](C)OC=C1O",
      "barrier": 68,
      "reaction_energy": 2,
      "type": "[1,3] hydrogen shift"
    },
    {
      "product": "C=[NH+][Si]1=C([O-])COC(C)C1",
      "barrier": 69,
      "reaction_energy": 24,
      "type": "[1,2] hydrogen shift"
    }
  ]
}